Calculated barriers (gas phase, no zero-point energy; closed-shell steps only; ±0.6 kcal/mol)

product, barrier (kcal/mol)

Start: CC1=C(F)CC1N
C=C(F)/C(C)=C/N	25
C=C(F)/C(C)=C\N	38
CC1=C(F)[CH-]C1[NH3+]	68
C/C(F)=C(/C)C=N	87

Start: CCCN(C#N)CC
C=CC.CCN=C=N	57
C=C.CCCN=C=N	57
CCCN1[C]NCC1	72
C=C.CCCNC#N	78
CCN1CC(C)C1=N	94
CCCN1C(=N)C1C	109
CCC1C(=N)N1CC	110